Calculated reactions, lowest barriers found (gas phase, electronic energies; reactants and products apart; closed-shell steps only; from a machine-learned potential)

C=NC(C#N)(CC)C(=C)C

| product | reaction energy (kcal/mol) | barrier (kcal/mol) | kind |
|---|---|---|---|
| C#N.CCC(C#N)=C(C)C | -3.6 ± 0.7 | 41.6 ± 0.7 | loss of hydrogen cyanide |
| C=C1CCNC1(C#N)CC | -11.2 ± 0.7 | 64.2 ± 2.1 |  |
| C=C=C.CC/C(C#N)=N/C | 34.5 ± 0.7 | 68.2 ± 0.7 |  |

---

CCCC(N)(N)NO

| product | reaction energy (kcal/mol) | barrier (kcal/mol) | kind |
|---|---|---|---|
| CCCC(=N)NO.N | 8.8 ± 0.6 | 54.5 ± 0.6 | loss of ammonia |
| CCCC(=N)N.NO | 11.8 ± 0.6 | 56.9 ± 0.6 |  |
| CCCC(N)(O)NN | -13.9 ± 0.6 | 72.7 ± 0.6 |  |

---

C/C(F)=C(\O)Br.CN1C=CN1N=O

| product | reaction energy (kcal/mol) | barrier (kcal/mol) | kind |
|---|---|---|---|
| CN1[C@H]([C@](C)(F)C(=O)Br)CN1N=O | -52.9 ± 0.9 | 14.2 ± 0.9 | addition |
| CN1C[C@H]([C@@](C)(F)C(=O)Br)N1N=O | -50.6 ± 0.9 | 20.7 ± 0.9 | addition |
| C=C(F)C(O)(Br)ONN1C=CN1C | -9.6 ± 0.9 | 34.2 ± 1.0 | addition |

---

CC(CO)C(N)=O

| product | reaction energy (kcal/mol) | barrier (kcal/mol) | kind |
|---|---|---|---|
| C/C=C(\N)O.C=O | 45.7 ± 0.5 | 44.4 ± 0.5 | loss of formaldehyde |
| CC(CO)C(=N)O | 14.0 ± 0.5 | 48.2 ± 0.5 | [1,3] hydrogen shift |
| C[C@H]1CO[C@]1(N)O | 26.2 ± 0.5 | 51.8 ± 0.5 |  |
| C=C(C)C(N)=O.O | 12.5 ± 0.5 | 68.1 ± 0.5 | loss of water |
| C/C(CO)=C(\N)O | 23.9 ± 0.5 | 72.8 ± 0.5 | [1,3] hydrogen shift |
| CCCO.N=C=O | 19.4 ± 0.5 | 89.3 ± 0.5 | loss of isocyanic acid |
| C=O.CCC(N)=O | 21.8 ± 0.5 | 92.7 ± 0.5 | loss of formaldehyde |

---

Cl/C=C/C1CN1.ONC1C=C1Br

| product | reaction energy (kcal/mol) | barrier (kcal/mol) | kind |
|---|---|---|---|
| ON[C@H]1[C@H](Br)[C@H]1[C@@H](Cl)/C=C1\CN1 | -44.7 ± 0.8 | 31.1 ± 0.8 | addition |

---

C/N=C(/S)CC(CN)C(=N)O

| product | reaction energy (kcal/mol) | barrier (kcal/mol) | kind |
|---|---|---|---|
| CNC(=S)CC(CN)C(=N)O | -14.5 ± 0.8 | 30.9 ± 0.8 | [1,3] hydrogen shift |